Loss of formic acid, calculated barrier and reaction energy (gas phase, electronic energies; products apart; closed-shell steps only)

barrier, reaction energy in kcal/mol
COC1(NOC=O)CC1 → COC1=NCC1.O=CO: 35.7 ± 0.7, -31.0 ± 0.6
N=C1CC1OC=O → N=C1C=C1.O=CO: 50.3 ± 0.5, 22.4 ± 0.5
CC[C@@H](S)[C@H](C)N(C)C(O)O → CC[C@@H](S)[C@H](C)NC.O=CO: 37.6 ± 0.8, -0.3 ± 0.8
CN(O)C(=S)C=O → CN=C=S.O=CO: 68.0 ± 2.1, -37.7 ± 0.5